Computed reactions, easiest found (gas phase, electronic energies; reactants and products apart; closed-shell steps only)

Reactant: C[C@H]1C[C@@H]([SiH3])[C@](C)(CC#N)O1
Product: C=C(CC#N)[C@H]([SiH3])C[C@H](C)O
Barrier: 2.94 ± 0.03 eV
Reaction energy: 0.68 ± 0.03 eV

Reactant: C[C@H]1C[C@@H]([SiH3])[C@](C)(CC#N)O1
Product: C=C1O[C@@H](C)C[C@H]1[SiH3].C=C=N
Barrier: 2.97 ± 0.03 eV
Reaction energy: 2.11 ± 0.03 eV

Reactant: C[C@H]1C[C@@H]([SiH3])[C@](C)(CC#N)O1
Product: CC#N.CC1=C([SiH3])CC(C)O1
Barrier: 3.36 ± 0.03 eV
Reaction energy: 0.64 ± 0.03 eV

Reactant: C[C@H]1C[C@@H]([SiH3])[C@](C)(CC#N)O1
Product: C/C(CC#N)=C(/[SiH3])CC(C)O
Barrier: 3.56 ± 0.03 eV
Reaction energy: 0.63 ± 0.03 eV

Reactant: C[C@H]1C[C@@H]([SiH3])[C@](C)(CC#N)O1
Product: C[C@H]1C[C@]2([SiH3])N[C]C[C@]2(C)O1
Barrier: 3.99 ± 0.03 eV
Reaction energy: 1.67 ± 0.03 eV

Reactant: C[C@H]1C[C@@H]([SiH3])[C@](C)(CC#N)O1
Product: C[C@H]1C[C@@H]([SiH3])[C@](C)(C=C=N)O1
Barrier: 4.13 ± 0.03 eV
Reaction energy: 1.23 ± 0.03 eV

Reactant: C[C@H]1C[C@@H]([SiH3])[C@](C)(CC#N)O1
Product: C[C@H]1CC[SiH2][C@](C)(CC#N)O1
Barrier: 4.71 ± 0.09 eV
Reaction energy: -0.04 ± 0.03 eV


Reactant: C=CNC(=C)OCC
Product: C=C=NC=C.CCO
Barrier: 2.50 ± 0.02 eV
Reaction energy: 1.23 ± 0.03 eV

Reactant: C=CNC(=C)OCC
Product: C=C/N=C(/C)OCC
Barrier: 2.63 ± 0.02 eV
Reaction energy: -0.26 ± 0.02 eV

Reactant: C=CNC(=C)OCC
Product: C=C(/N=C/C)OCC
Barrier: 2.84 ± 0.02 eV
Reaction energy: -0.18 ± 0.02 eV

Reactant: C=CNC(=C)OCC
Product: C#COCC.CC=N
Barrier: 3.47 ± 0.02 eV
Reaction energy: 1.98 ± 0.02 eV


Reactant: NC1=C=C(O)OC=C1
Product: N/C(C#CO)=C/C=O
Barrier: 0.89 ± 0.03 eV
Reaction energy: 0.58 ± 0.03 eV

Reactant: NC1=C=C(O)OC=C1
Product: Nc1ccoc(=O)c1
Barrier: 0.93 ± 0.03 eV
Reaction energy: -2.09 ± 0.02 eV

Reactant: NC1=C=C(O)OC=C1
Product: N=c1ccoc(O)c1
Barrier: 1.53 ± 0.02 eV
Reaction energy: -1.20 ± 0.02 eV


Reactant: Brc1ccncc1
Product: BrC1=C=CN=CC1
Barrier: 4.96 ± 0.02 eV
Reaction energy: 3.22 ± 0.02 eV


Reactant: N=C=N/C=N/N.NC1(Cl)C=CC1
Product: N=C1N=CN(N)[C@H]2C[C@@](N)(Cl)[C@@H]12
Barrier: 1.10 ± 0.04 eV
Reaction energy: -1.96 ± 0.04 eV


Reactant: C=CSCC1(C=C)CN1
Product: C=CSC[C-](C=C)[NH+]=C
Barrier: 2.09 ± 0.03 eV
Reaction energy: 0.57 ± 0.03 eV

Reactant: C=CSCC1(C=C)CN1
Product: C=CSC/C(C=N)=C/C
Barrier: 2.56 ± 0.09 eV
Reaction energy: -0.72 ± 0.03 eV

Reactant: C=CSCC1(C=C)CN1
Product: C=[C-]C1(CSC=C)C[NH2+]1
Barrier: 2.98 ± 0.03 eV
Reaction energy: 2.77 ± 0.03 eV

Reactant: C=CSCC1(C=C)CN1
Product: C=CSC/C(C=C)=N\C
Barrier: 3.15 ± 0.03 eV
Reaction energy: -0.45 ± 0.03 eV


Reactant: c1cc(C2COO2)ccn1
Product: C=O.O=Cc1ccncc1
Barrier: 1.11 ± 0.09 eV
Reaction energy: -2.41 ± 0.03 eV


Reactant: CCC/N=C(\N=C/O)OC
Product: CCCN/C(=N\C=O)OC
Barrier: 1.09 ± 0.03 eV
Reaction energy: -0.67 ± 0.03 eV

Reactant: CCC/N=C(\N=C/O)OC
Product: C=N/C(=N\C(O)CC)OC
Barrier: 3.18 ± 0.03 eV
Reaction energy: 0.55 ± 0.03 eV